Easiest computed reactions found for CN(C)/C=C/C=O, by partner (gas phase, electronic energies; relative to separate molecules; ±0.7 kcal/mol)

| partner | products | barrier (kcal/mol) | reaction energy (kcal/mol) |
|---|---|---|---|
| ozone | CN(C)[C@H]1OOO[C@@H]1C=O | -1 | -45 |
| dimethylborane | CB(C)C(C=O)CN(C)C | 1 | -21 |
| phosphaethene | CN(C)C1C=COPC1 | 9 | -33 |
| dimethylamine | CN(C)C(/C=C\O)N(C)C | 12 | -6 |
| methyl azide | CN(C)[C@H]1N=NN(C)[C@@H]1C=O | 29 | -15 |
| 1,3-butadiene | C=C[C@H]1COC=C[C@H]1N(C)C | 31 | -10 |